Easiest reactions found, calculated (gas phase, no zero-point energy; relative to separate molecules; from a machine-learned potential, ±0.02 eV)

reaction, barrier, reaction energy (eV)
C#C[SiH2]Cl.O=[N+]([O-])O>>ON1OC=C([SiH2]Cl)O1  1.37  -0.65
C#C[SiH2]Cl.O=[N+]([O-])O>>O=[N+]([O-])O/C=C/[SiH2]Cl  2.13  -1.01
C#C[SiH2]Cl.O=[N+]([O-])O>>O=[N+]([O-])/C=C(\O)[SiH2]Cl  2.47  -2.34